Isomers, calculated energies in kcal/mol (gas phase, electronic energies; best shapes found; ±0.6 kcal/mol)

isomer,energy
C=CC[PH](=N)O,0.0
CC1CPNO1,39.9
C1CONPC1,47.3
ONP1CCC1,50.2
CC1CP1NO,52.3
C=CCPNO,54.1
C=CCP[NH2+][O-],76.1

isomer,energy
CC1=NC(Cl)=CCS1,0.0
CC1N=C(Cl)C=CS1,0.5
C=C1N=C(Cl)CCS1,2.1
C=C1NC(Cl)=CCS1,8.8
C[C@@]12N[C@]1(Cl)C=CS2,14.7
C=C/C(Cl)=N\C(C)=S,14.8
ClC1=CCSC2CN12,30.2

isomer,energy
NC(C=O)[N+](=O)[O-],0.0
N=CC(O)ON=O,1.1
O=CN/C=[N+](/[O-])O,5.6
O=[N+]([O-])[C@@H]1N[C@@H]1O,19.1

isomer,energy
CCC/C(C)=C\C(N)=S,0.0
CC1(CC(N)=S)CCC1,5.1
CC1(CC(=N)S)CCC1,16.6
CC1(/C=C(\[NH3+])[S-])CCC1,44.6

isomer,energy
N=CC(S)CC(=O)O,0.0
NC(C=S)CC(=O)O,4.1
NC(S)/C=C\C(=O)O,4.6
O=C(O)C[C@@H]1N[C@H]1S,15.4
OC1(O)C[C@H]2[C@H](S)N21,43.3

isomer,energy
CS(=O)(=O)[C@@H]1N[C@H]1C1CCC1,0.0
CS(=O)([O-])=C/[NH+]=C\C1CCC1,13.2
CS(=O)([O-])=C/[NH+]=C/C1CCC1,15.1
C=S(=O)(O)C1NC1C1CCC1,47.5
CS(=O)(O)=C1NC1C1CCC1,56.7

isomer,energy
CC(Cl)C=C=CCl,0.0
C#C[C@@H](Cl)[C@@H](C)Cl,0.8
C#CC(C)C(Cl)Cl,2.2

isomer,energy
OC1=NCSC(F)S1,0.0
O/C(F)=N/CSC=S,6.5
O/C(F)=N\CSC=S,8.7
C=NC(O)(F)SC=S,20.2

isomer,energy
C=CC(CCN(C)C=O)OC,0.0
C=C1OCN(C)CCC1OC,15.6
C=C(O/C=N/C)C(CC)OC,16.5
C#CC(CCN(C)CO)OC,41.5

isomer,energy
CC1C=NC=C(S)C1,0.0
CC1C=NCC(=S)C1,0.3
CC1C=NCC(S)=C1,1.3
CC1[C]NCC(=S)C1,35.9